Calculated relative energies of isomers, kcal/mol (gas phase, electronic energies; best shapes found; machine-learned potential, ±0.6 kcal/mol)

CO/N=C1/COCC(=O)C1  0.0
CO/N=C1\C=C(O)COC1  2.9
CO/N=C1/COC=C(O)C1  8.5
CONC1=COCC(=O)C1  11.7

CC1=C(C#CF)CS[SiH2]1  0.0
C=C1[SiH2]C(=C=CF)CS1  8.6
CC12[SiH-][S+]1CC2=C=CF  34.6
C[C@@]12[SiH2][C@]1(C#CF)CS2  53.0

CCC(N)/N=C(/Cl)Br  0.0
CC[C@@H]1N(N)[C@@]1(Cl)Br  39.0
CC/C=C(/Br)N(N)Cl  46.0
CC[C-]1[NH+](N)C1(Cl)Br  81.5

CN1NC(O)CC1=O  0.0
CC(=O)N(C)/N=C/O  3.3
C=C(O)N(C)NC=O  19.0
C=C1OC(O)NN1C  25.3
C=C(O)N(C)/N=C/O  29.9
C/C(O)=[N+](C)\N=C\[O-]  31.1
C=C([O-])/[N+](C)=N\CO  56.0